Loss of water: 6 computed examples (gas phase, no zero-point energy; products apart; closed-shell steps only; from a machine-learned potential, ±2 kJ/mol)

(barrier, reaction energy; kJ/mol)
C/C=N\CCCCO | C=CCC/N=C\C.O | 313 | +61
OCC/C=C/CBr | C=C/C=C/CBr.O | 285 | +38
N=CC1(O)CCCC1 | N=C=C1CCCC1.O | 342 | +98
CCCCOC(C)(O)/C=N/C | C=C(/C=N/C)OCCCC.O | 301 | +96
CC[C@@H](N)[C@@H](C)[C@@](C)(O)F | CCC(N)/C(C)=C(\C)F.O | 351 | +103
CO[C@@]1(C)P[C@@H]1O | COC1(C)C=P1.O | 241 | +77